Computed reactions and barriers (gas phase, electronic energies; reactants and products apart; closed-shell steps only; from a machine-learned potential)

reactant: O[C@H]([C@@H](O)C[CH2:1][CH2:2][OH:3])C(F)(F)F
product: O[C@H]([C@@H](O)C[CH:1]=[CH2:2])C(F)(F)F.[OH2:3]
bonds: broken C1–H4, C2–O3; formed O3–H4
barrier: 69.2 ± 0.8 kcal/mol
reaction energy: +9.4 ± 0.8 kcal/mol

reactant: OCCC[C@@H:2]([C@@H:1](O)C(F)(F)F)[OH:3]
product: OCCC/[CH:2]=[C:1](/O)C(F)(F)F.[OH2:3]
bonds: broken C1–H4, C2–O3; formed O3–H4
barrier: 73.5 ± 0.8 kcal/mol
reaction energy: +14.7 ± 0.8 kcal/mol

reactant: OCC[CH2:3][C@@H:1]([C@@H](O)C(F)(F)F)[OH:2]
product: OCC/[CH:3]=[CH:1]/C(O)C(F)(F)F.[OH2:2]
bonds: broken C1–O2, C3–H4; formed O2–H4
barrier: 74.0 ± 0.8 kcal/mol
reaction energy: +13.2 ± 0.8 kcal/mol

reactant: OCCC[C@H](O)[C@@H:1](O)[C:2](F)(F)[F:3]
product: OCCCC(O)[C:1](O)=[C:2](F)F.[FH:3]
bonds: broken C1–H4, C2–F3; formed F3–H4
barrier: 78.7 ± 0.8 kcal/mol
reaction energy: +31.2 ± 0.8 kcal/mol

reactant: OCCC[C@H:3](O)[C@H:1](C(F)(F)F)[OH:2]
product: OCCC/[C:3](O)=[CH:1]\C(F)(F)F.[OH2:2]
bonds: broken C1–O2, C3–H4; formed O2–H4
barrier: 86.4 ± 0.8 kcal/mol
reaction energy: +7.1 ± 0.8 kcal/mol

reactant: OCCC[C@@H:2]([C@@H:1](O)C(F)(F)F)[OH:3]
product: OCCC[CH:2]=[O:3].O[CH2:1]C(F)(F)F
bonds: broken C1–C2, O3–H4; formed C1–H4
barrier: 96.1 ± 0.8 kcal/mol
reaction energy: +13.9 ± 0.8 kcal/mol

* * *

reactant: O[C@H](Oc1ccccc1)[C@@H:1]([OH:2])[CH2:3]C#[CH:4]
product: C(=[CH2:3])=[CH2:4].OC(Oc1ccccc1)[CH:1]=[O:2]
bonds: broken C1–C3, O2–H5; formed C4–H5
barrier: 48.3 ± 0.6 kcal/mol
reaction energy: +19.6 ± 0.6 kcal/mol

reactant: O[C@@H](C[C:2]#[CH:3])[C@@H](Oc1ccccc1)[OH:1]
product: O[C@H]1C[C:2](=[CH2:3])[O:1][C@@H]1Oc1ccccc1
bonds: broken O1–H4; formed O1–C2, C3–H4
barrier: 64.3 ± 0.6 kcal/mol
reaction energy: -24.4 ± 0.6 kcal/mol

reactant: C#CC[C@H](O)[C@H:1](O)[O:2][c:3]1ccccc1
product: C#CCC(O)[C:1](O)=[O:2].c1cc[cH:3]cc1
bonds: broken C1–H4, O2–C3; formed C3–H4
barrier: 95.3 ± 0.7 kcal/mol
reaction energy: -7.5 ± 0.6 kcal/mol

* * *

reactant: B/[CH:3]=C/N=[CH:4]/C.CCc1co[cH:2][cH:1]1
product: B[C@H:3]1C=N[C@@H:4](C)[C@H:2]2OC=C(CC)[C@H:1]21
bonds: formed C1–C3, C2–C4
barrier: 18.4 ± 0.9 kcal/mol
reaction energy: -18.2 ± 0.9 kcal/mol

* * *

reactant: CC(C)(C)[C@@H](O)[C@H](CC[C:2](=O)[OH:3])[OH:1]
product: CC(C)(C)[C@@H](O)[C@@H]1CC[C:2](=O)[O:1]1.[OH2:3]
bonds: broken O1–H4, C2–O3; formed O1–C2, O3–H4
barrier: 47.1 ± 0.5 kcal/mol
reaction energy: +1.8 ± 0.5 kcal/mol

* * *

reactant: CNO[C@@H]1CNN[C@@H]1C(=[O:1])[SH:2]
product: CNO[C@@H]1CNN[C@@H]1C([OH:1])=[S:2]
bonds: broken S2–H3; formed O1–H3
barrier: 37.6 ± 0.8 kcal/mol
reaction energy: +2.7 ± 0.8 kcal/mol

reactant: O=C(S)[C@H]1NNC[C@H]1[O:3][NH:2][CH3:1]
product: O=C(S)[C@H]1NNC[C@H]1[OH:3].[CH2:1]=[NH:2]
bonds: broken C1–H4, N2–O3; formed O3–H4
barrier: 59.1 ± 0.8 kcal/mol
reaction energy: -15.5 ± 0.8 kcal/mol

reactant: CNO[C@@H]1C[NH:1][NH:2][C@@H:3]1C(=O)S
product: CNOC(C[NH2:1])[C:3](C(=O)S)=[NH:2]
bonds: broken N1–N2, C3–H4; formed N1–H4
barrier: 59.7 ± 0.8 kcal/mol
reaction energy: -15.9 ± 0.8 kcal/mol

reactant: CN[O:1][C@H:2]1[C@@H](C(=O)S)NN[CH2:3]1
product: CN[OH:1].O=C(S)C1NN[CH:3]=[CH:2]1
bonds: broken O1–C2, C3–H4; formed O1–H4
barrier: 79.3 ± 0.8 kcal/mol
reaction energy: +13.4 ± 0.8 kcal/mol

reactant: CNO[C@@H]1CNN[C@@H:1]1[C:2](=O)[SH:3]
product: CNOC1CNN[CH2:1]1.O=[C:2]=[S:3]
bonds: broken C1–C2, S3–H4; formed C1–H4
barrier: 79.6 ± 0.8 kcal/mol
reaction energy: -1.6 ± 0.8 kcal/mol

* * *

reactant: CC(C)[C@H](O)[C@@H:1]([OH:2])[CH2:3]CO
product: CC(C)C(O)/[CH:1]=[CH:3]/CO.[OH2:2]
bonds: broken C1–O2, C3–H4; formed O2–H4
barrier: 71.9 ± 0.4 kcal/mol
reaction energy: +15.4 ± 0.4 kcal/mol

reactant: CC(C)[C@H:1](O)[C@H:2](CCO)[OH:3]
product: CC(C)/[C:1](O)=[CH:2]\CCO.[OH2:3]
bonds: broken C1–H4, C2–O3; formed O3–H4
barrier: 78.3 ± 0.4 kcal/mol
reaction energy: +10.9 ± 0.4 kcal/mol

reactant: C[CH:3](C)[C@@H:1]([C@@H](O)CCO)[OH:2]
product: C[CH2:3]C.OCCC(O)[CH:1]=[O:2]
bonds: broken C1–C3, O2–H4; formed C3–H4
barrier: 87.0 ± 0.4 kcal/mol
reaction energy: +13.4 ± 0.4 kcal/mol

reactant: CC(C)[C@H](O)[C@@H:1]([OH:2])[CH2:3]CO
product: CC(C)C(O)[CH:1]=[O:2].OC[CH3:3]
bonds: broken C1–C3, O2–H4; formed C3–H4
barrier: 90.6 ± 0.4 kcal/mol
reaction energy: +13.4 ± 0.4 kcal/mol

reactant: CC(C)[C@H:1]([OH:2])[C@@H:3](O)CCO
product: CC(C)[CH:1]=[O:2].OCC[CH2:3]O
bonds: broken C1–C3, O2–H4; formed C3–H4
barrier: 93.9 ± 0.4 kcal/mol
reaction energy: +16.0 ± 0.4 kcal/mol

reactant: CC(C)[C@H:1](O)[C@@H:2](O)[CH2:3]CO
product: CC(C)/[C:1](O)=[CH:2]/O.OC[CH3:3]
bonds: broken C1–H4, C2–C3; formed C3–H4
barrier: 116.2 ± 0.5 kcal/mol
reaction energy: +20.5 ± 0.4 kcal/mol

* * *

reactant: F[C@H]1C[C@H]1[C@@H:2]([OH:1])[F:3]
product: F[C@H]1C[C@H]1[CH:2]=[O:1].[FH:3]
bonds: broken O1–H4, C2–F3; formed F3–H4
barrier: 43.6 ± 0.5 kcal/mol
reaction energy: +10.1 ± 0.5 kcal/mol

reactant: F[C@H]1C[C@H:3]1[C@H:2](F)[OH:1]
product: FC1C[CH2:3]1.F[CH:2]=[O:1]
bonds: broken O1–H4, C2–C3; formed C3–H4
barrier: 86.0 ± 0.5 kcal/mol
reaction energy: +9.1 ± 0.5 kcal/mol

* * *

reactant: C[C:2](=[CH2:1])/[CH:3]=C1/CCN[CH2:4]1
product: C[C@@H:2]1[CH2:1][C@H:3]1C1=[CH:4]NCC1
bonds: broken C4–H5; formed C1–C3, C2–H5
barrier: 63.7 ± 0.6 kcal/mol
reaction energy: +4.4 ± 0.6 kcal/mol

reactant: CC(/C=C1/CCN[CH2:2]1)=[CH2:1]
product: CC(=CC1=[CH:2]NCC1)[CH3:1]
bonds: broken C2–H3; formed C1–H3
barrier: 67.7 ± 0.7 kcal/mol
reaction energy: -6.7 ± 0.6 kcal/mol

reactant: C=C(C)/C=[C:1]1/CC[NH:2][CH2:3]1
product: C=C(C)/C=[CH:1]/CC[N:2]=[CH2:3]
bonds: broken C1–C3, N2–H4; formed C1–H4
barrier: 111.0 ± 0.7 kcal/mol
reaction energy: +10.4 ± 0.6 kcal/mol